Calculated relative energies of isomers, kcal/mol (electronic energies, gas phase; best shapes found; ±0.6 kcal/mol)

isomer,energy
C=C(C#N)COC(=O)OCC,0.0
C=C1CN=C1OC(=O)OCC,25.2
C=C=C(N=C)OC(=O)OCC,40.6
CCOC(=O)OC1=N[C@H]2C[C@@H]12,44.3
CCOC(=O)OC1=NC=C1C,56.7

isomer,energy
CC1CCS/C1=C(/O)S,0.0
CCC(C)C(=S)C(=O)S,0.7
CCC(C)C(=S)C(O)=S,2.3
CC[C@H](C)[C@]1(S)SC1=O,9.5

isomer,energy
CC1=CC(=O)SCC1=N,0.0
C/C(C#N)=C\C(=O)CS,11.6
CC1=CC2(CS2)OC1=N,11.7
C/C(C#N)=C/C(=O)CS,12.2
CC1=C2SCC2OC1=N,23.8
C/C(C=N)=C/C(=O)C=S,29.5
CC(=C=N)C1SCC1=O,32.9
C/C([C-]=N)=C1\[S+]2CC12O,96.5

isomer,energy
OC1COCC=C1Cl,0.0
C=C[C@H](Cl)[C@H](O)C=O,1.9
Cl[C@]12CCOC[C@H]1O2,9.4
C=C(O)/C(Cl)=C\CO,10.6
COC/C=C(/Cl)C=O,13.9
O=CCOC/C=C/Cl,16.1